Lowest calculated barriers found (electronic energies, gas phase; reactants and products apart; closed-shell steps only; from a machine-learned potential)

CCCOC1(C)CCO1
* C=C(C)OCCC.C=O, Ea = 213 ± 2 kJ/mol   reaction energy 62 ± 2 kJ/mol
* C=C1CCO1.CCCO, Ea = 284 ± 2 kJ/mol   reaction energy 103 ± 2 kJ/mol
* CCCOCCC(C)=O, Ea = 295 ± 2 kJ/mol   reaction energy -58 ± 2 kJ/mol
* CCCO/C(C)=C/CO, Ea = 380 ± 2 kJ/mol   reaction energy 5 ± 2 kJ/mol


OC1(O)N=CCN1
* NC/C=N\C(=O)O, Ea = 151 ± 2 kJ/mol   reaction energy -12 ± 2 kJ/mol
* O.O=C1N=CCN1, Ea = 157 ± 2 kJ/mol   reaction energy -15 ± 2 kJ/mol
* N=CCNC(=O)O, Ea = 199 ± 2 kJ/mol   reaction energy -67 ± 2 kJ/mol
* O.OC1=NCC=N1, Ea = 215 ± 2 kJ/mol   reaction energy 25 ± 2 kJ/mol
* OC1=NC(O)CN1, Ea = 234 ± 2 kJ/mol   reaction energy -28 ± 2 kJ/mol
* N=CCN=C(O)O, Ea = 299 ± 2 kJ/mol   reaction energy 29 ± 2 kJ/mol


CC1=C(N=S)N(C)O1.N=CC(Cl)CS
* CN1O[C@@]2(C)C1=NSN[C@H]2[C@@H](Cl)CS, Ea = 33 ± 9 kJ/mol   reaction energy -148 ± 9 kJ/mol


CO[C@@]12C(F)=N[C@@H]1[C@H]2C
* COC1=C(F)N=CC1C, Ea = 105 ± 9 kJ/mol   reaction energy -162 ± 3 kJ/mol
* C/C=C1/NC(F)=C1OC, Ea = 280 ± 9 kJ/mol   reaction energy -26 ± 3 kJ/mol
* C/C=C1\C=NC1(F)OC, Ea = 283 ± 9 kJ/mol   reaction energy -104 ± 3 kJ/mol
* COc1c(C)c[nH]c1F, Ea = 285 ± 3 kJ/mol   reaction energy -198 ± 3 kJ/mol
* C=CC1(OC)CN=C1F, Ea = 309 ± 3 kJ/mol   reaction energy -71 ± 3 kJ/mol


CO[C@@]1(Br)SCO[C@@]1(F)NO
* COC1(Br)SCO/C1=N/O.F, Ea = 206 ± 3 kJ/mol   reaction energy 45 ± 3 kJ/mol
* COC(Br)(SCF)C(=O)NO, Ea = 339 ± 3 kJ/mol   reaction energy -14 ± 3 kJ/mol


N=C(Cl)C=O.N=C=NP=O
* Cl.N#C/N=P\O.N#CC=O, Ea = 58 ± 3 kJ/mol   reaction energy 46 ± 3 kJ/mol
* N#CN.O=C/C(Cl)=N\P=O, Ea = 64 ± 3 kJ/mol   reaction energy 7 ± 3 kJ/mol
* N#CN(P=O)C(O)C(=N)Cl, Ea = 86 ± 3 kJ/mol   reaction energy -71 ± 3 kJ/mol


C=COCC1=CCCC1=S
* C=C1C(=S)CCC1CC=O, Ea = 131 ± 3 kJ/mol   reaction energy -47 ± 3 kJ/mol
* C=COCC1=C(S)CC=C1, Ea = 319 ± 3 kJ/mol   reaction energy 31 ± 3 kJ/mol
* C=COCC(=C=S)/C=C\C, Ea = 423 ± 3 kJ/mol   reaction energy 116 ± 3 kJ/mol


CC(=O)[NH+]=C=NCC1CC1
* CC1[NH+]=C(/N=C\C2CC2)O1, Ea = 458 ± 3 kJ/mol   reaction energy 20 ± 3 kJ/mol


CC(O)SC(=O)ONO
* CC(O)SC(=O)O.N=O, Ea = 77 ± 3 kJ/mol   reaction energy -9 ± 3 kJ/mol
* CC=O.ONOC(O)=S, Ea = 102 ± 3 kJ/mol   reaction energy 101 ± 3 kJ/mol
* C=CO.ONOC(O)=S, Ea = 206 ± 3 kJ/mol   reaction energy 140 ± 3 kJ/mol
* C[C@@H]1O[C@@](O)(ONO)S1, Ea = 258 ± 3 kJ/mol   reaction energy 97 ± 3 kJ/mol


O=CC(O)OCBr
* O[C@@H]1OCO[C@H]1Br, Ea = 202 ± 2 kJ/mol   reaction energy -20 ± 2 kJ/mol
* O=C(CO)OCBr, Ea = 206 ± 2 kJ/mol   reaction energy -63 ± 2 kJ/mol
* O[C@@H]1O[C@@H]1OCBr, Ea = 215 ± 2 kJ/mol   reaction energy 71 ± 2 kJ/mol
* O=CC=O.OCBr, Ea = 225 ± 2 kJ/mol   reaction energy 73 ± 2 kJ/mol
* O/C=C\O.O=CBr, Ea = 232 ± 2 kJ/mol   reaction energy 63 ± 2 kJ/mol
* O/C=C(/O)OCBr, Ea = 356 ± 2 kJ/mol   reaction energy 61 ± 2 kJ/mol


CPOC#CO.C[SiH](F)Br
* CPO/C(Br)=C(\O)[SiH](C)F, Ea = 93 ± 3 kJ/mol   reaction energy -120 ± 3 kJ/mol
* CPO/C=C(\O)[Si](C)(F)Br, Ea = 107 ± 3 kJ/mol   reaction energy -290 ± 3 kJ/mol
* CPOC#CO[Si](C)(F)Br.[H][H], Ea = 174 ± 3 kJ/mol   reaction energy -91 ± 3 kJ/mol


C=CC.COC(F)N=N
* CO/C(F)=N/NC(C)C, Ea = 140 ± 3 kJ/mol   reaction energy -134 ± 3 kJ/mol
* CCCN/N=C(\F)OC, Ea = 150 ± 3 kJ/mol   reaction energy -120 ± 3 kJ/mol